Substituent effects on [R]CC(=O)O with vinyl alcohol (addition), calculated (gas phase, electronic energies; relative to separate molecules; lowest routes found)

R = methylsulfinyl: C=CO.CS(=O)CC(=O)O → CC(O)OC(=O)CS(C)=O

barrier, kJ/mol
C#CCC(=O)O.C=CO → C#CCC(=O)OC(C)O: 98 ± 2
C=CO.CS(=O)CC(=O)O → CC(O)OC(=O)CS(C)=O: 101 ± 3
C=CO.O=C(O)CBr → CC(O)OC(=O)CBr: 102 ± 2
C=CO.O=C(O)CCC(=O)O → CC(O)OC(=O)CCC(=O)O: 102 ± 2
C=CO.O=C(O)Cc1cccs1 → CC(O)OC(=O)Cc1cccs1: 105 ± 4
C=CO.CC(=O)O → CC(=O)OC(C)O: 107 ± 1
C=CO.CCCC(=O)O → CCCC(=O)OC(C)O: 112 ± 2
C=CCCC(=O)O.C=CO → C=CCCC(=O)OC(C)O: 119 ± 2
C=CO.O=C(O)CC1CCC1 → CC(O)OC(=O)CC1CCC1: 119 ± 2